Easiest reactions found, calculated (gas phase, electronic energies; reactants and products apart; closed-shell steps only)

Reactions of CC1=CC2CN12.O=C=C1NC1=O

| product | barrier (kcal/mol) | reaction energy (kcal/mol) |
|---|---|---|
| C[C@@]1(C(=O)C2=NC2=O)C[C@@H]2CN21 | 17 ± 1 | -48 ± 1 |

Reactions of CCC(C)(/C=C/N)NC

| product | barrier (kcal/mol) | reaction energy (kcal/mol) |
|---|---|---|
| C=N.CC/C(C)=C/CN | 56 ± 1 | 20 ± 1 |
| CCC(C)(/[C-]=C/N)[NH2+]C | 65 ± 1 | 63 ± 1 |
| C=CN.CC/C(C)=N\C | 90 ± 1 | 15 ± 1 |
| CC[C@@]1(C)C[C@@H](N)CN1 | 98 ± 1 | -17 ± 1 |

Reactions of CC(C)(N)C(O)[SiH3]

| product | barrier (kcal/mol) | reaction energy (kcal/mol) |
|---|---|---|
| CC(C)(N)C[SiH2]O | 57 ± 1 | -44 ± 1 |
| CC(C)(N)C1O[SiH2]1.[H][H] | 65 ± 1 | 22 ± 1 |
| CC(C)=C(O)[SiH3].N | 66 ± 1 | 12 ± 1 |
| CC(C)N.O=C[SiH3] | 91 ± 1 | 23 ± 1 |

Reactions of CN(N)C(O)=S.O[C@@]12C[C@@]1(Br)P2

| product | barrier (kcal/mol) | reaction energy (kcal/mol) |
|---|---|---|
| CN(N)[C@](O)(S)[C@]1(Br)C=C(O)P1 | 24 ± 1 | -22 ± 1 |

Reactions of CSC/C=C/N(C)S

| product | barrier (kcal/mol) | reaction energy (kcal/mol) |
|---|---|---|
| C=CCN(C)S.C=S | 49 ± 1 | 32 ± 1 |

Reactions of C#C/C(CC)=C(\O)Br

| product | barrier (kcal/mol) | reaction energy (kcal/mol) |
|---|---|---|
| C=C=C(CC)C(=O)Br | 34 ± 1 | -18 ± 1 |
| Br.C#CC(=C=O)CC | 48 ± 1 | 14 ± 1 |
| C=C.C=C=C=C(O)Br | 68 ± 1 | 41 ± 1 |

Reactions of NC1CNC(=O)C1

| product | barrier (kcal/mol) | reaction energy (kcal/mol) |
|---|---|---|
| NC1CN=C(O)C1 | 52 ± 1 | 12 ± 1 |
| NCC1CC(=O)N1 | 72 ± 1 | 18 ± 1 |
| NC1C=C(O)NC1 | 76 ± 1 | 26 ± 1 |
| O[C@@]12C[C@@H](CN1)N2 | 84 ± 1 | 42 ± 1 |
| NCC1(N)CC1=O | 92 ± 1 | 54 ± 1 |
| N=CC(N)CC=O | 93 ± 1 | 30 ± 1 |
| CC(=O)NCC=N | 100 ± 1 | 9 ± 1 |
| CNC(=O)CC=N | 100 ± 1 | 13 ± 1 |
| C=NC(=O)CCN | 112 ± 1 | 27 ± 1 |

Reactions of CPOC(C)(F)C=S

| product | barrier (kcal/mol) | reaction energy (kcal/mol) |
|---|---|---|
| CC(=O)C=S.CPF | 47 ± 1 | 3 ± 1 |
| C=C(C=S)OPC.F | 55 ± 1 | 15 ± 1 |
| CPOC(C)=C=S.F | 63 ± 1 | 25 ± 1 |
| C=P.CC(O)(F)C=S | 64 ± 1 | 32 ± 1 |

Reactions of C=C1OC(OC)=NC1Br

| product | barrier (kcal/mol) | reaction energy (kcal/mol) |
|---|---|---|
| C=C1OC(=O)N(C)C1Br | 59 ± 1 | -24 ± 1 |
| C=C1C(Br)N1C(=O)OC | 71 ± 1 | 23 ± 1 |
| C=C/C(Br)=N\C(=O)OC | 80 ± 1 | -3 ± 1 |
| C=C=C(Br)NC(=O)OC | 95 ± 1 | 11 ± 1 |

Reactions of OCCN(O)CSS

| product | barrier (kcal/mol) | reaction energy (kcal/mol) |
|---|---|---|
| OCCN(O)C[SH]=S | 48 ± 1 | 23 ± 1 |
| O.OCC/N=C/SS | 58 ± 1 | -25 ± 1 |
| O.OC/C=N/CSS | 64 ± 1 | -25 ± 1 |
| C=CN(O)CSS.O | 73 ± 1 | 11 ± 1 |

Reactions of CC(C)N1C(=N)OC1C

| product | barrier (kcal/mol) | reaction energy (kcal/mol) |
|---|---|---|
| C/C=N/C(C)C.N=C=O | 36 ± 1 | -3 ± 1 |
| CC(C)N=C=N.CC=O | 44 ± 1 | 14 ± 1 |

Reactions of N=C/C(O)=N/OC=S

| product | barrier (kcal/mol) | reaction energy (kcal/mol) |
|---|---|---|
| N=C/C(O)=N/SC=O | 34 ± 2 | -35 ± 1 |
| N=CC(=O)N1OC1S | 38 ± 1 | 19 ± 1 |
| N=C=O.OC=S.[C-]#[NH+] | 76 ± 1 | -15 ± 1 |